Computed reactions, easiest found (electronic energies, gas phase; reactants and products apart; closed-shell steps only; machine-learned potential, ±0.6 kcal/mol)

Reactant: COCC(=S)S.O=CC(O)CF
Product: COCC(=S)S[C@@H](O)[C@@H](O)CF
Reaction energy: -16 kcal/mol
Barrier: 12 kcal/mol

Reactant: COCC(=S)S.O=CC(O)CF
Product: CO/C=C(\S)S[C@@H](O)[C@H](O)CF
Reaction energy: -10 kcal/mol
Barrier: 24 kcal/mol

Reactant: COCC(=S)S.O=CC(O)CF
Product: COCC(=S)SC=O.OCCF
Reaction energy: 4 kcal/mol
Barrier: 66 kcal/mol

Reactant: COCC(=S)S.O=CC(O)CF
Product: CO[C@@H](C(=S)S)[C@H](O)[C@@H](O)CF
Reaction energy: -18 kcal/mol
Barrier: 76 kcal/mol


Reactant: COC1=CCCOC1=N
Product: C=[O+][C-]1CCCOC1=N
Reaction energy: 40 kcal/mol
Barrier: 61 kcal/mol

Reactant: COC1=CCCOC1=N
Product: CO/C(C#N)=C/CCO
Reaction energy: 7 kcal/mol
Barrier: 63 kcal/mol

Reactant: COC1=CCCOC1=N
Product: C=CC(=C=N)OC.C=O
Reaction energy: 56 kcal/mol
Barrier: 71 kcal/mol

Reactant: COC1=CCCOC1=N
Product: COC1=C(N)OCC=C1
Reaction energy: 9 kcal/mol
Barrier: 74 kcal/mol

Reactant: COC1=CCCOC1=N
Product: C=C/C=C(/OC)C(N)=O
Reaction energy: -9 kcal/mol
Barrier: 75 kcal/mol

Reactant: COC1=CCCOC1=N
Product: CC1CCOC(=N)C1=O
Reaction energy: -17 kcal/mol
Barrier: 77 kcal/mol

Reactant: COC1=CCCOC1=N
Product: C=C/C=C(/OC)C(=N)O
Reaction energy: 10 kcal/mol
Barrier: 78 kcal/mol

Reactant: COC1=CCCOC1=N
Product: CO/C(C=N)=C/CC=O
Reaction energy: 12 kcal/mol
Barrier: 91 kcal/mol